Calculated reaction path (gas phase, electronic energies; from a machine-learned potential, ±3 kJ/mol)

CONC(CN)C(=O)O → CO.N=C(CN)C(=O)O (loss of methanol)

Reactant (Å):
N 0.255 -0.480 1.110
C 0.281 -0.467 -0.352
C -0.465 -1.695 -0.829
O -1.371 -1.707 -1.620
O 0.014 -2.820 -0.259
O 1.242 0.463 1.544
C 0.633 1.351 2.463
C -0.350 0.800 -0.899
N -0.154 0.870 -2.341
H 0.626 -1.373 1.419
H 1.306 -0.543 -0.736
H -0.512 -3.551 -0.607
H 1.412 2.048 2.761
H -0.193 1.890 1.997
H 0.261 0.816 3.338
H -1.397 0.830 -0.583
H 0.169 1.639 -0.439
H -0.329 1.807 -2.675
H -0.812 0.255 -2.802

Transition state (Å), 222 kJ/mol above it:
N -0.204 -0.354 1.389
C -0.450 -0.419 0.021
C -0.581 -1.723 -0.634
O -1.014 -1.890 -1.751
O -0.137 -2.758 0.126
O 1.518 -0.060 1.178
C 1.832 1.269 1.575
C -1.208 0.723 -0.609
N -0.514 1.197 -1.810
H -0.043 -1.292 1.754
H 0.922 -0.144 0.059
H -0.238 -3.546 -0.419
H 2.848 1.478 1.244
H 1.138 1.978 1.123
H 1.783 1.332 2.659
H -2.239 0.410 -0.812
H -1.241 1.534 0.118
H -1.042 1.951 -2.232
H -0.510 0.443 -2.487

Product (Å), at -123 kJ/mol:
N -1.233 0.083 1.632
C -1.114 -0.175 0.394
C -0.693 -1.519 -0.141
O -0.726 -1.802 -1.311
O -0.333 -2.375 0.823
O 1.794 -0.105 -0.096
C 2.230 0.611 1.040
C -1.449 0.861 -0.645
N -0.336 1.058 -1.580
H -0.982 -0.737 2.184
H 1.260 0.489 -0.648
H -0.056 -3.188 0.381
H 2.917 1.417 0.773
H 1.392 1.037 1.600
H 2.757 -0.087 1.686
H -2.372 0.556 -1.147
H -1.640 1.787 -0.110
H -0.470 1.919 -2.092
H -0.329 0.302 -2.252

Changing bonds at start, saddle and product (Å; atoms numbered as listed): N1–O6 1.43, 1.76, 3.49; C2–H11 1.10, 1.40, 2.68; O6–H11 2.49, 1.27, 0.97


C=NC(=S)CCCC → CCCCC1=NCS1 (ring closure (ring of 4))

Reactant (Å):
C 1.404 1.379 -1.879
N 0.434 0.625 -2.197
C -0.817 0.794 -1.615
S -1.656 2.185 -1.743
C -1.334 -0.454 -0.957
C -0.384 -1.003 0.108
C -0.157 -0.032 1.258
C 0.722 -0.629 2.347
H 2.353 1.253 -2.386
H 1.311 2.152 -1.116
H -2.309 -0.233 -0.527
H -1.468 -1.198 -1.746
H 0.571 -1.263 -0.353
H -0.807 -1.932 0.496
H 0.298 0.887 0.879
H -1.122 0.260 1.677
H 0.893 0.079 3.156
H 1.694 -0.923 1.949
H 0.258 -1.518 2.773

Transition state (Å), 90 kJ/mol above it:
C 1.237 1.798 -2.143
N 0.758 0.562 -1.993
C -0.487 0.685 -1.576
S -1.147 2.222 -1.905
C -1.236 -0.440 -0.936
C -0.437 -1.104 0.181
C -0.184 -0.171 1.356
C 0.634 -0.835 2.454
H 1.874 2.037 -2.988
H 1.259 2.475 -1.294
H -2.188 -0.056 -0.568
H -1.465 -1.166 -1.721
H 0.516 -1.450 -0.226
H -0.976 -1.989 0.527
H 0.334 0.724 1.002
H -1.142 0.169 1.757
H 0.802 -0.159 3.290
H 1.606 -1.149 2.075
H 0.125 -1.721 2.834

Product (Å), at -8 kJ/mol:
C 0.944 2.253 -2.158
N 0.888 1.020 -1.376
C -0.395 0.908 -1.393
S -0.899 2.324 -2.325
C -1.245 -0.166 -0.811
C -0.472 -1.084 0.130
C -0.112 -0.423 1.453
C 0.683 -1.359 2.353
H 1.442 2.127 -3.117
H 1.344 3.096 -1.605
H -2.089 0.296 -0.295
H -1.666 -0.732 -1.646
H 0.439 -1.420 -0.368
H -1.078 -1.973 0.322
H 0.468 0.479 1.256
H -1.029 -0.111 1.960
H 0.923 -0.890 3.307
H 1.619 -1.647 1.876
H 0.120 -2.270 2.560

Changing bonds at start, saddle and product (Å; atoms numbered as listed): C1–S4 3.17, 2.43, 1.85